Computed activation energies (gas phase, no zero-point energy; relative to separate molecules; closed-shell steps only; from a machine-learned potential, ±3 kJ/mol)

**C[C@@H](N)[C@](C)(N)C#N**

| product | barrier (kJ/mol) | kind |
|---|---|---|
| CC(N)=C=N.CC=N | 247 |  |
| C=C(C#N)C(C)N.N | 293 | loss of ammonia |
| C=CC(C)(N)C#N.N | 311 | loss of ammonia |


**CN(CCl)C(C)(C)C#N**

| product | barrier (kJ/mol) | kind |
|---|---|---|
| C/N=C\Cl.CC(C)=C=N | 291 |  |
| C=NCCl.CC(C)=C=N | 298 |  |
| CC1(C)[C]NCN1CCl | 323 |  |
| C=NC(C)(C)C#N.CCl | 350 | loss of chloromethane |


**Cc1cncs1.O=C1CC=C1Br**

| product | barrier (kJ/mol) | kind |
|---|---|---|
| C[C@@]12C=N[C@@H](O[C@@]13CC=C3Br)S2 | 151 | [4+2] cycloaddition |
| C[C@@H]1SC=N[C@H]1[C@@]1(Br)C=CC1=O | 189 | addition |
| CC1(C2=C(Br)C(=O)C2)C=NCS1 | 192 | addition |
| C[C@@]12OC3=C(Br)[C@H](C3)[C@@H]1N=CS2 | 223 | [4+2] cycloaddition |
| C=C1SC=N[C@@H]1O[C@@H]1CC=C1Br | 227 | addition |


**BCC(N)(C=S)CC**

| product | barrier (kJ/mol) | kind |
|---|---|---|
| [BH2-]=CC([NH3+])(C=S)CC | 169 | [1,3] hydrogen shift |
| BC/C(N)=C/S.C=C | 173 | loss of ethylene |
| BCC(N)=C=S.CC | 251 | loss of ethane |
| CC.S=CC1=[NH+][BH2-]C1 | 420 | loss of ethane |
| BCC(=N)C=S.CC | 425 | loss of ethane |